Computed reactions, easiest found (gas phase, electronic energies; reactants and products apart; closed-shell steps only)

product, barrier, reaction energy (kJ/mol)

CC/N=C(/CC)OC
C/C=C(\NCC)OC	277 ± 2	35 ± 2
C.C/C=N/C(=O)CC	284 ± 2	-20 ± 2
C.C/C=N\C(=O)CC	285 ± 2	-18 ± 2
CC=C=NCC.CO	294 ± 2	136 ± 2
C=C.CCC(=N)OC	308 ± 2	61 ± 2
C=O.CC/C=N/CC	331 ± 2	79 ± 2

CC(C)C1=COC1
C=C(C=O)C(C)C	120 ± 1	-122 ± 1
CC(C)C1C=[O+][CH-]1	266 ± 1	191 ± 1
C#CC(C)C.C=O	325 ± 1	73 ± 1

CCC(=O)NNSS
CCC1(O)NNSS1	107 ± 2	44 ± 2
CCC(=O)N[NH2+]S[S-]	142 ± 2	63 ± 2
CCC(=O)SSNN	159 ± 2	22 ± 2
C/C=C(\O)NNSS	313 ± 2	96 ± 2

C[C@H]1C[Si@@H]2COC[C@H]1O2
C[C@@H]1C=COC[Si@H](O)C1	299 ± 3	4 ± 3
C[C@H]1C[Si@H]2CO[C@@H]1CO2	315 ± 3	4 ± 3
C.C1=C[Si@@H]2COC[C@H]1O2	392 ± 9	101 ± 3
C=C[C@H]1COC[Si@@H](C)O1	440 ± 3	43 ± 3

CC[C@H]1[C@@H]2CN12.Oc1n[nH]nc1F
CC[C@H]1[C@@H]2CN12.Oc1[nH]nnc1F	88 ± 4	30 ± 4

C=C=C(N)C(OC)SS
C=CC(=[NH2+])C(OC)S[S-]	49 ± 3	-34 ± 3
C=C/C(N)=C/SS.C=O	199 ± 3	-40 ± 3
C=CC(=N)C(OC)SS	235 ± 3	-66 ± 3

C=NS[C@]12C[C@@]1(C)S2
C=NSC(=S)C(=C)C	137 ± 2	-115 ± 2
C=NSC(=C)C(C)=S	156 ± 2	-98 ± 2
C=NSC1(C)CC1=S	199 ± 9	-24 ± 2

N[C@H]1NC[C@@H]1C=S
N=CNC/C=C/S	131 ± 2	-56 ± 2
N=CC(C=S)CN	236 ± 2	-27 ± 2
N.S=CC1C=NC1	268 ± 2	78 ± 2